Computed reactions, easiest found (gas phase, electronic energies; reactants and products apart; closed-shell steps only; machine-learned potential)

CC(=N)BO.N[C@H]1C[C@H]1NF
* C/C(=[NH+]/C(N)CC=N)[BH-](O)F, barrier 12.8 ± 0.8 kcal/mol, energy change -95.5 ± 0.8 kcal/mol

CC=C=C(Br)OC
* COC#CC(C)Br, barrier 43.3 ± 0.5 kcal/mol, energy change 6.1 ± 0.5 kcal/mol  ([1,3] shift of a group)
* C=[O+][C-](Br)/C=C/C, barrier 44.7 ± 0.5 kcal/mol, energy change 23.5 ± 2.1 kcal/mol  ([1,4] hydrogen shift)
* C/C=C(\Br)[C]OC, barrier 47.9 ± 0.6 kcal/mol, energy change 29.7 ± 0.5 kcal/mol  ([1,2] shift of a group)
* C=O.CCC#CBr, barrier 56.1 ± 0.5 kcal/mol, energy change 16.0 ± 0.5 kcal/mol  (loss of formaldehyde)
* C/C=C(/C)C(=O)Br, barrier 60.5 ± 2.1 kcal/mol, energy change -45.8 ± 0.5 kcal/mol  ([1,3] shift of a group)
* CBr.CC=C=C=O, barrier 68.1 ± 0.6 kcal/mol, energy change 2.1 ± 0.5 kcal/mol  (loss of bromomethane)

CCSN1SCCC1C
* CC1CCSN1.CC=S, barrier 55.5 ± 0.7 kcal/mol, energy change 11.9 ± 0.6 kcal/mol
* C=C.CC1CCSN1S, barrier 60.6 ± 0.8 kcal/mol, energy change 28.9 ± 0.6 kcal/mol  (loss of ethylene)
* C=CCCSNSCC, barrier 73.0 ± 0.6 kcal/mol, energy change 14.4 ± 0.6 kcal/mol
* C=CC(C)N(S)SCC, barrier 74.5 ± 2.1 kcal/mol, energy change 20.7 ± 0.6 kcal/mol

C=CC(F)C/C=N/C
* C=C/C=C\C=N\C.F, barrier 57.8 ± 0.6 kcal/mol, energy change 9.0 ± 0.6 kcal/mol  (loss of hydrogen fluoride)
* CNC1CC=C(F)C1, barrier 58.4 ± 0.6 kcal/mol, energy change -9.9 ± 0.6 kcal/mol
* CN1CC=C(F)CC1, barrier 70.4 ± 0.6 kcal/mol, energy change -11.1 ± 0.6 kcal/mol

CC(=O)C(O)P.CC1(P)CCC1
* C[C@H](OPC1(C)CCC1)[C@@H](O)P, barrier 55.0 ± 0.8 kcal/mol, energy change -18.2 ± 0.8 kcal/mol  (addition)
* C.CC1(PC(=O)C(O)P)CCC1, barrier 82.6 ± 0.9 kcal/mol, energy change -3.8 ± 0.8 kcal/mol
* CPC1(C)CCC1.O=CC(O)P, barrier 96.0 ± 0.8 kcal/mol, energy change 3.0 ± 0.8 kcal/mol

C[C@H]1COC(C)(C)[C@@H](N)P1C
* CPC(C)COC(C)(C)C=N, barrier 68.2 ± 2.1 kcal/mol, energy change 19.6 ± 0.8 kcal/mol
* C=C(C)P(C)C(N)C(C)(C)O, barrier 77.9 ± 0.8 kcal/mol, energy change 10.8 ± 0.8 kcal/mol
* CC(C)[C@@H](N)P(C)[C@@H](C)C=O, barrier 90.3 ± 2.1 kcal/mol, energy change 4.6 ± 0.8 kcal/mol
* C.C=C1OC[C@H](C)P(C)[C@@H]1N, barrier 94.6 ± 2.1 kcal/mol, energy change 21.3 ± 0.8 kcal/mol  (loss of methane)

C=CS/C(C)=C1\CC1N
* C=CSC(C)C(=C)C=N, barrier 30.1 ± 0.7 kcal/mol, energy change -22.3 ± 0.6 kcal/mol
* C#C.CC(=S)[C@H]1C[C@@H]1N, barrier 54.7 ± 0.7 kcal/mol, energy change 19.6 ± 0.7 kcal/mol  (loss of acetylene)

C=C/C(=C\N)C(=N)N
* C/C=C(\C=N)C(=N)N, barrier 28.5 ± 0.6 kcal/mol, energy change -1.4 ± 0.6 kcal/mol  ([1,5] hydrogen shift)
* C=C/C(C#N)=C\N.N, barrier 65.3 ± 0.6 kcal/mol, energy change 6.4 ± 0.6 kcal/mol  (loss of ammonia)
* C=CC(C=N)=C(N)N, barrier 68.7 ± 0.6 kcal/mol, energy change -1.6 ± 0.6 kcal/mol  ([1,5] hydrogen shift)